Loss of nitrogen: 6 computed examples (gas phase, electronic energies; products apart)

(barrier, reaction energy; kJ/mol)
- N=NC(=S)C#CBr → N#N.S=C=C=CBr: 49 ± 2, -267 ± 2
- N=NC1=NCCC1 → N#N.[C]1CCCN1: 128 ± 2, -72 ± 2
- C/C=C1\CCN=N1 → CC=C1CC1.N#N: 224 ± 2, -55 ± 2
- C[C@H](F)[C@H](F)[C@H](C)CN=N → CC(C)[C@@H](F)[C@H](C)F.N#N: 218 ± 9, -233 ± 3
- C=C(O)C1(Cl)COCN=N1 → N#N.OC1=C(Cl)COCC1: 130 ± 9, -265 ± 3
- CC12O[B-]1(C[N+]#N)CC2O → C=[B-]1CC(O)C(C)=[O+]1.N#N: 23 ± 3, -267 ± 3